Computed reactions, easiest found (electronic energies, gas phase; products apart; closed-shell steps only; from a machine-learned potential, ±0.6 kcal/mol)

{"reactant": "C=C(CS)CCC(C)=O", "reactions_kcal_mol": [{"product": "CC1(O)CC/C(=C/S)C1", "reaction_energy": -5.8, "barrier": 46.2}, {"product": "CC1(O)CC/C(=C\\S)C1", "reaction_energy": -6.0, "barrier": 47.5}, {"product": "C=C(O)CCC(=C)CS", "reaction_energy": 11.4, "barrier": 70.1, "type": "[1,3] hydrogen shift"}, {"product": "C.C=C(CS)CC=C=O", "reaction_energy": 25.8, "barrier": 90.6, "type": "loss of methane"}, {"product": "C=C(CC)CS.C=C=O", "reaction_energy": 27.5, "barrier": 93.7, "type": "loss of ketene"}]}

---

{"reactant": "C=C(C)CC(C)=C=CF", "reactions_kcal_mol": [{"product": "C#C/C(C)=C/C(=C)C.F", "reaction_energy": 7.7, "barrier": 67.1, "type": "loss of hydrogen fluoride"}, {"product": "C#CC(=C)CC(=C)C.F", "reaction_energy": 9.9, "barrier": 68.0, "type": "loss of hydrogen fluoride"}]}